Computed reactions and their energies (electronic energies, gas phase; reactants and products apart; closed-shell steps only; ±3 kJ/mol)

**CC/C(=C/C(C)NC)OC**
→ C/C=N\C.C=C(CC)OC: ΔE = 61 kJ/mol
→ CCC(=O)[C@@H](C)[C@@H](C)NC: ΔE = -107 kJ/mol
→ CCC(/C=C(/C)NC)OC: ΔE = -23 kJ/mol
→ C=O.CC/C=C/C(C)NC: ΔE = 50 kJ/mol

---

**CS/C=C(\N)O.CSSC(C)=S**
→ CSS[C@@H](C)S[C@H](SC)C(N)=O: ΔE = -141 kJ/mol
→ CSS[C@@](C)(SC)[C@H]([S-])C(=[NH2+])O: ΔE = -28 kJ/mol

---

**COC(O)C1=C(C)CC=N1**
→ COC(O)C1=NCC=C1C: ΔE = -17 kJ/mol
→ CO[C@@H](O)C1=NC=C[C@H]1C: ΔE = 6 kJ/mol
→ CC1=C(C=O)N=CC1.CO: ΔE = 53 kJ/mol
→ C=C1CCN=C1C(O)OC: ΔE = 7 kJ/mol

---

**NC(Br)/N=C\F.O=C1N=CCO1**
→ N=CBr.OC1=NC(/N=C/F)CO1: ΔE = 37 kJ/mol

---

**C=C1CC1(S)S.OCC1CCS1**
→ SC1(S)C[C@@H]1COC[C@@H]1CCS1: ΔE = -100 kJ/mol
→ C[C@@]1(OC[C@H]2CCS2)CC1(S)S: ΔE = -110 kJ/mol
→ OC[C@@H]1C[C@@H](C[C@H]2CC2(S)S)S1: ΔE = -152 kJ/mol

---

**C=C1CNC(=C)C(N)O1**
→ N/C=C1\CCC(=O)CN1: ΔE = -65 kJ/mol
→ C=C1NCC(=O)CC1N: ΔE = -65 kJ/mol
→ C=C(O)CNC(=C)C=N: ΔE = 31 kJ/mol
→ C=C1[C@@H](N)O[C@]2(C)CN12: ΔE = 50 kJ/mol
→ C#CCNC(=C)C(N)O: ΔE = 104 kJ/mol

---

**O=C1CN(CO)CS1**
→ O=C1CN(CS)CO1: ΔE = 3 kJ/mol
→ C=O.O=C1CNCS1: ΔE = 92 kJ/mol
→ OC12CN(CO1)CS2: ΔE = 52 kJ/mol
→ C=NCO.S=C1CO1: ΔE = 275 kJ/mol
→ O=CCN(C=S)CO: ΔE = 46 kJ/mol
→ O=C=CN(CO)CS: ΔE = 141 kJ/mol
→ OCN1C=C(O)SC1: ΔE = 89 kJ/mol

---

**Nc1ccsc1.[C-]#[N+]/C=C/C**
→ C/C=C/N1[C][C@@H]2S[C@H]1C=C2N: ΔE = 134 kJ/mol
→ [CH]N(/C=C/C)C1SC=CC1=N: ΔE = 139 kJ/mol
→ CC/C=N\[C]Nc1ccsc1: ΔE = 1 kJ/mol
→ C/C=C1/[C]N1C1CSC=C1N: ΔE = 231 kJ/mol